Calculated barriers (gas phase, electronic energies; relative to separate molecules; closed-shell steps only; machine-learned potential)

**C=C=C=NC(=O)C(C)(N)OC**
* COC1(C)[NH2+]CC#CN=C1[O-], Ea = 169 ± 3 kJ/mol  (ring closure (ring of 7))
* C=C=C=N[C]OC(C)(N)OC, Ea = 270 ± 3 kJ/mol  ([1,2] shift of a group)
* C=C=C=NC(=O)C(=C)OC.N, Ea = 320 ± 3 kJ/mol  (loss of ammonia)
* C.C=C=C=NC(=O)C(=N)OC, Ea = 428 ± 3 kJ/mol  (loss of methane)

* * *

**FC1=C(CS)CCS1**
* C=C1CCSC1(F)S, Ea = 198 ± 3 kJ/mol  ([1,3] shift of a group)
* FC1=[S+]CCC1C[S-], Ea = 220 ± 9 kJ/mol  ([1,3] hydrogen shift)
* F[C@H]1SCC[C@@]12CS2, Ea = 262 ± 9 kJ/mol
* FC(=S)C1(CS)CC1, Ea = 263 ± 9 kJ/mol  ([1,3] shift of a group)
* C/C=C(/CS)C(F)=S, Ea = 292 ± 2 kJ/mol
* C=CC(CS)C(F)=S, Ea = 299 ± 3 kJ/mol

* * *

**CC1(Cl)CN(C(F)=S)C1**
* C=C1CN(C(F)=S)C1.Cl, Ea = 259 ± 3 kJ/mol  (loss of hydrogen chloride)
* CC1(CCl)CN1C(F)=S, Ea = 273 ± 3 kJ/mol
* CC1=CN(C(F)=S)C1.Cl, Ea = 275 ± 3 kJ/mol  (loss of hydrogen chloride)
* C=C(C)Cl.FC1=NCS1, Ea = 291 ± 3 kJ/mol
* CC1(Cl)CN=C(F)SC1, Ea = 305 ± 3 kJ/mol  ([1,3] shift of a group)
* CC(Cl)(CF)CN=C=S, Ea = 342 ± 3 kJ/mol
* CC1(Cl)C=NC1.FC=S, Ea = 384 ± 9 kJ/mol

* * *

**C#CC1=CC1.CC1(F)CNP1**
* C#CC1(P2NCC2(C)F)CC1, Ea = 59 ± 3 kJ/mol  (addition)
* C#CC1(CC2(F)CNP2)CC1, Ea = 203 ± 9 kJ/mol  (addition)

* * *

**CB[C@H](C)[C@H](C)Cl**
* BC.C/C=C(/C)Cl, Ea = 128 ± 2 kJ/mol
* C=CC(C)BC.Cl, Ea = 214 ± 2 kJ/mol  (loss of hydrogen chloride)
* CB(C)CC(C)Cl, Ea = 214 ± 2 kJ/mol
* CB/C(C)=C\C.Cl, Ea = 217 ± 2 kJ/mol  (loss of hydrogen chloride)

* * *

**O=C(O)CO.[CH2-][S+](C)C**
* C[S+](C)CC([O-])(O)CO, Ea = 36 ± 3 kJ/mol  (addition)
* [CH2-][S+](C)COC(O)CO, Ea = 322 ± 3 kJ/mol  (addition)
* [CH2-][S+](C)CC(O)(O)CO, Ea = 341 ± 3 kJ/mol  (addition)
* O.[CH2-][S+](C)CC(=O)CO, Ea = 343 ± 3 kJ/mol

* * *

**N/C=C1/COC(=O)C1**
* N=C[C@]12CO[C@@]1(O)C2, Ea = 262 ± 2 kJ/mol
* N/C=C1\C=C(O)OC1, Ea = 319 ± 2 kJ/mol  ([1,3] hydrogen shift)
* N/C=C(\C=C=O)CO, Ea = 333 ± 2 kJ/mol
* N/C=C(/C=O)CC=O, Ea = 345 ± 2 kJ/mol
* C=C(C=N)COC=O, Ea = 363 ± 2 kJ/mol

* * *

**CCN1CNC(C)C1**
* C=NC(C)CNCC, Ea = 253 ± 2 kJ/mol
* C=CCN(CC)CN, Ea = 289 ± 2 kJ/mol
* C=C.CC1CNCN1, Ea = 292 ± 2 kJ/mol  (loss of ethylene)
* CC/N=C/C(C)NC, Ea = 328 ± 9 kJ/mol
* C.CCN1CC=NC1, Ea = 369 ± 9 kJ/mol  (loss of methane)
* C/C=N/CN(C)CC, Ea = 446 ± 2 kJ/mol
* C/C=N\CN(C)CC, Ea = 463 ± 2 kJ/mol
* CCN1CCCNC1, Ea = 496 ± 3 kJ/mol